Computed reactions, easiest found (gas phase, electronic energies; products apart; closed-shell steps only; ±2 kJ/mol)

Reactant: CC(C)[Si](C)(C)CO
Product: C.CC(C)[Si]1(C)CO1
Reaction energy: 55 kJ/mol
Barrier: 278 kJ/mol

Reactant: CC(C)[Si](C)(C)CO
Product: CC[Si](C)(O)C(C)C
Reaction energy: -161 kJ/mol
Barrier: 286 kJ/mol

Reactant: CC(C)[Si](C)(C)CO
Product: CC(C)C[Si](C)(C)O
Reaction energy: -180 kJ/mol
Barrier: 294 kJ/mol

Reactant: CC(C)[Si](C)(C)CO
Product: CC(C)[Si](C)(C)C=O.[H][H]
Reaction energy: 121 kJ/mol
Barrier: 391 kJ/mol

Reactant: CC(C)[Si](C)(C)CO
Product: C=[Si](C)CO.CCC
Reaction energy: 215 kJ/mol
Barrier: 399 kJ/mol

Reactant: CC(C)[Si](C)(C)CO
Product: C.C=[Si](CO)C(C)C
Reaction energy: 219 kJ/mol
Barrier: 402 kJ/mol